Hydrogen transfer between molecules, calculated (gas phase, no zero-point energy; relative to separate molecules; products in contact; closed-shell steps only)

reaction energy in kJ/mol
CCCS.O=[O+][O-] → CCC=[SH+].[O-]OO: 45 ± 9
O=C(O)CCS.O=[O+][O-] → O=C(O)CC[S-].O=[O+]O: 10 ± 9
CC(=O)CS.O=[O+][O-] → CC(=O)C=[SH+].[O-]OO: 19 ± 9
FC(F)(F)CS.O=[O+][O-] → FC(F)(F)C=[SH+].[O-]OO: 58 ± 9
FC(F)CS.O=[O+][O-] → FC(F)C=[SH+].[O-]OO: 60 ± 9
Cl.O=[N+]([O-])CS → O=[N+](O)CS.[Cl-]: 111 ± 2
C=CCN=[N+]=[N-].Cl → C=CCN=[N+]=N.[Cl-]: 147 ± 2
N/N=C1C=C\1Br.O=CC(Cl)CS → N[N-]C1=C(Br)C1.O=CC(Cl)C=[SH+]: 148 ± 9
O=CO.SCc1cccs1 → O=C[O-].SCC1=CCC=[S+]1: 165 ± 3
CS.O=[N+]([O-])CS → C=[SH+].[O-]N(O)CS: 215 ± 9
CS.[N-]=[N+]=N → C[S-].N=[N+]=N: 233 ± 9
CO.N#CCCS → C[O-].[NH+]#CCCS: 289 ± 2